Easiest reactions found, calculated (electronic energies, gas phase; relative to separate molecules)

Start: CC(C)c1ccccc1.O=[O+][O-]

| product | barrier (kcal/mol) | reaction energy (kcal/mol) | kind |
|---|---|---|---|
| CC(C)[C@]12C=CC=C[C@H]1OOO2 | 10.7 ± 0.5 | -24.9 ± 0.5 | cycloaddition |
| CC(C)C1=C[C@H]2OOO[C@H]2C=C1 | 11.9 ± 0.5 | -23.0 ± 0.6 | cycloaddition |
| CC(C)C1=CC=C[C@H]2OOO[C@@H]12 | 12.2 ± 0.5 | -23.1 ± 0.6 | [3+2] cycloaddition |
| CC(C)(OOO)c1ccccc1 | 19.1 ± 2.1 | -47.8 ± 0.5 | addition |
| CC(C)c1ccccc1OOO | 31.6 ± 2.1 | -44.4 ± 0.5 | addition |
| CC(C)c1cccc(OOO)c1 | 32.9 ± 2.1 | -45.1 ± 0.5 | addition |
| CC(C)c1ccc(OOO)cc1 | 33.1 ± 2.1 | -44.7 ± 0.5 | addition |